Computed reactions, easiest found (electronic energies, gas phase; reactants and products apart; closed-shell steps only)

Start: CC(CCl)C(=C=O)C#CO
* CC(CCl)C1=C(O)C1=C=O, Ea = 53.0 ± 0.7 kcal/mol, ΔE 23.3 ± 0.7 kcal/mol
* C/C(CCl)=C1\C(=O)\C1=C/O, Ea = 64.6 ± 0.7 kcal/mol, ΔE 4.6 ± 0.7 kcal/mol
* C=CCCl.OC#CC#CO, Ea = 69.0 ± 0.7 kcal/mol, ΔE 55.6 ± 0.7 kcal/mol

Start: C/C(=C/N)SN.SC1=CCSC1
* C[C@](C=N)(SN)[C@H]1CSC[C@@H]1S, Ea = 39.9 ± 0.8 kcal/mol, ΔE -17.9 ± 0.8 kcal/mol
* C[C@](CN)(SN)[C@H]1CSC=C1S, Ea = 45.5 ± 2.2 kcal/mol, ΔE -16.4 ± 0.8 kcal/mol

Start: C[C@H]1CC[C@@H](C)[C@H]1C=O
* C/C=C/CC(C)/C=C\O, Ea = 62.1 ± 0.4 kcal/mol, ΔE 22.4 ± 0.4 kcal/mol

Start: C=C=C(CCCO)C(=C)C
* C=C1CC(C)=C1CCCO, Ea = 36.7 ± 0.4 kcal/mol, ΔE -6.6 ± 0.4 kcal/mol
* C#CC(CCCO)=C(C)C, Ea = 51.6 ± 0.4 kcal/mol, ΔE 0.9 ± 0.4 kcal/mol
* C=C(C)C1CCCOC1=C, Ea = 56.6 ± 0.4 kcal/mol, ΔE -21.9 ± 0.4 kcal/mol
* C=C=C(CC)C(=C)C.C=O, Ea = 93.3 ± 0.4 kcal/mol, ΔE 18.1 ± 0.4 kcal/mol

Start: CC1=CNCCC1[SiH3]
* C/C(C=N)=C/[SiH3].C=C, Ea = 57.3 ± 0.6 kcal/mol, ΔE 35.5 ± 0.6 kcal/mol
* C/C(C=N)=C\[SiH3].C=C, Ea = 59.5 ± 0.6 kcal/mol, ΔE 34.6 ± 0.6 kcal/mol
* C[C@H]1[C]NCC[C@H]1[SiH3], Ea = 62.2 ± 0.6 kcal/mol, ΔE 36.1 ± 0.6 kcal/mol
* CC1=CCCN=C1.[SiH4], Ea = 66.2 ± 0.6 kcal/mol, ΔE 24.5 ± 0.6 kcal/mol
* C=CC([SiH3])/C(C)=C\N, Ea = 76.8 ± 0.6 kcal/mol, ΔE 15.6 ± 0.6 kcal/mol
* C=C[C@H]([SiH3])[C@@H](C)C=N, Ea = 83.9 ± 0.6 kcal/mol, ΔE 15.5 ± 0.6 kcal/mol
* C=CNC/C(C)=C\[SiH3], Ea = 91.7 ± 0.6 kcal/mol, ΔE 17.9 ± 0.6 kcal/mol
* C=N/C=C(/C)C(C)[SiH3], Ea = 106.4 ± 0.6 kcal/mol, ΔE 15.8 ± 0.6 kcal/mol

Start: C=C(O)C(=C=O)CNO
* C=NO.CC(O)=C=C=O, Ea = 48.7 ± 0.7 kcal/mol, ΔE 16.5 ± 0.6 kcal/mol
* C=C(O)C1CNOC1=O, Ea = 54.5 ± 0.6 kcal/mol, ΔE -26.6 ± 0.6 kcal/mol
* C=C(O)C(=C=O)C=N.O, Ea = 63.5 ± 0.7 kcal/mol, ΔE -27.4 ± 0.6 kcal/mol
* O=CC1(CNO)CC1=O, Ea = 64.1 ± 2.1 kcal/mol, ΔE 15.3 ± 0.6 kcal/mol
* C/C(O)=C1\CN(O)C1=O, Ea = 66.7 ± 0.7 kcal/mol, ΔE -14.5 ± 0.6 kcal/mol

Start: CCC(/C=C\O)=N/C
* CC/C(=C/C=O)NC, Ea = 27.0 ± 0.6 kcal/mol, ΔE -15.9 ± 0.6 kcal/mol
* C=N/C(=C\CO)CC, Ea = 40.8 ± 0.6 kcal/mol, ΔE 5.5 ± 0.6 kcal/mol
* CC.CN=C=CC=O, Ea = 68.8 ± 0.6 kcal/mol, ΔE 18.5 ± 0.6 kcal/mol

Start: C[C@]12COC=C[C@H]1OCO2
* CC1(OC=O)C=CCOC1, Ea = 52.1 ± 0.4 kcal/mol, ΔE -9.5 ± 0.4 kcal/mol
* C=C(C)OCO/C=C\C=O, Ea = 59.6 ± 0.5 kcal/mol, ΔE 19.3 ± 0.5 kcal/mol
* C=C1COC=CC1OCO, Ea = 67.3 ± 0.4 kcal/mol, ΔE 15.0 ± 0.4 kcal/mol
* CC1(OC=O)CC=COC1, Ea = 71.3 ± 2.0 kcal/mol, ΔE -14.5 ± 0.4 kcal/mol

Start: C[C@](F)(CCl)[C@H](F)Cl
* CC(Cl)(CCl)C(F)F, Ea = 61.5 ± 0.6 kcal/mol, ΔE -4.8 ± 0.6 kcal/mol
* C=C(CCl)C(F)Cl.F, Ea = 63.5 ± 0.6 kcal/mol, ΔE 15.4 ± 0.6 kcal/mol
* C[C@@](Cl)(CF)[C@H](F)Cl, Ea = 64.4 ± 0.6 kcal/mol, ΔE 2.0 ± 0.6 kcal/mol
* C/C(=C\Cl)C(F)Cl.F, Ea = 65.6 ± 0.6 kcal/mol, ΔE 13.4 ± 0.6 kcal/mol
* C/C(=C/Cl)C(F)Cl.F, Ea = 67.2 ± 0.6 kcal/mol, ΔE 14.0 ± 0.6 kcal/mol
* C/C(CCl)=C(/F)Cl.F, Ea = 68.2 ± 0.6 kcal/mol, ΔE 15.5 ± 0.6 kcal/mol
* C[C@](F)(Cl)C[C@H](F)Cl, Ea = 81.9 ± 0.6 kcal/mol, ΔE -3.4 ± 0.6 kcal/mol
* CC(F)([CH-][Cl+]Cl)CF, Ea = 97.3 ± 0.6 kcal/mol, ΔE 64.6 ± 0.6 kcal/mol

Start: O=C=C1N=CC1=O.SC1=CCCS1
* O=C(C1=NC=C1[O-])C1CCSC1=[SH+], Ea = 7.6 ± 0.9 kcal/mol, ΔE -4.9 ± 0.9 kcal/mol
* O=C=C1[N-][C@H]([C@H]2CCSC2=[SH+])C1=O, Ea = 14.1 ± 0.9 kcal/mol, ΔE 10.4 ± 2.2 kcal/mol
* O=C[C@]1([C@H]2CCSC2=S)N=CC1=O, Ea = 35.4 ± 2.2 kcal/mol, ΔE -41.1 ± 0.9 kcal/mol

Start: C=C(OCN)C(=O)N=C=O
* C=C(O)C(=O)N=C=O.C=N, Ea = 37.1 ± 0.7 kcal/mol, ΔE 14.4 ± 0.7 kcal/mol
* C=N.CC(=O)C(=O)N=C=O, Ea = 38.3 ± 0.7 kcal/mol, ΔE 8.2 ± 0.7 kcal/mol
* C=C1OCNC(=O)NC1=O, Ea = 58.3 ± 0.7 kcal/mol, ΔE -17.0 ± 0.7 kcal/mol
* N#COCC(=C=O)OCN, Ea = 59.1 ± 0.7 kcal/mol, ΔE 49.5 ± 0.7 kcal/mol
* O=C=N/C(O)=C1\CNCO1, Ea = 67.5 ± 0.7 kcal/mol, ΔE 7.0 ± 0.7 kcal/mol

Start: BrC1=NOCN1.C=C(C)C(O)=S
* CC1=C(O)SN2OCNC2(Br)C1, Ea = 25.7 ± 1.0 kcal/mol, ΔE -8.7 ± 0.8 kcal/mol
* CC(CN1OCN=C1Br)C(O)=S, Ea = 38.9 ± 0.8 kcal/mol, ΔE -15.5 ± 0.8 kcal/mol